[1,3] hydrogen shift, calculated reaction energy (gas phase, no zero-point energy; closed-shell steps only; ±0.6 kcal/mol)

(reaction energy; kcal/mol)
O=C1CC(=O)SCCO1 → O=C1C=C(O)OCCS1: +12
C/C=C\C(=O)CCCC → CC=C=C(O)CCCC: +24
CNCCB(CCO)OC → C[NH2+]C/C=[B-](/CCO)OC: +33
C=CCN/C=C/CC(C)=N → C=CC/N=C/CCC(C)=N: -3
COc1ccc(CC(=O)F)cc1 → COc1ccc(/C=C(/O)F)cc1: +21
NC(=O)CC(=O)F → NC(=O)/C=C(/O)F: +22
C/C(=C\O)CCC(C)C → CC(C)CCC(C)C=O: -7
COC(=O)CC(=O)F → COC(=O)/C=C(\O)F: +7